Calculated reactions (electronic energies, gas phase; closed-shell steps only; from a machine-learned potential, ±3 kJ/mol)

Reactant: CC1=CCC(=O)CC1(C)CS
Product: CC1=CCC(=O)SCC1(C)C
Barrier: 323 kJ/mol

Reactant: CC1=CCC(=O)CC1(C)CS
Product: C=S.CC1=CCC(=O)CC1C
Barrier: 329 kJ/mol

Reactant: CC1=CCC(=O)CC1(C)CS
Product: C/C=C(/C)C(C)(C=C=O)CS
Barrier: 392 kJ/mol

* * *

Reactant: NC[C@@H]1C(=O)[C@H]1Cl
Product: NC/C=C/C(=O)Cl
Barrier: 104 kJ/mol

Reactant: NC[C@@H]1C(=O)[C@H]1Cl
Product: N/C=C/C(=O)CCl
Barrier: 159 kJ/mol

Reactant: NC[C@@H]1C(=O)[C@H]1Cl
Product: C=N.OC1=CC1Cl
Barrier: 200 kJ/mol